Isomers by computed energy, kcal/mol (gas phase, electronic energies; best shapes found; from a machine-learned potential, ±0.4 kcal/mol)

| isomer | energy |
|---|---|
| CCOC(=O)/C(O)=C\O | 0.0 |
| CCOC(=O)C(O)C=O | 1.6 |
| CCO[C@@]1(O)O[C@@H]1C=O | 32.3 |